Isomers by computed energy, kcal/mol (gas phase, no zero-point energy; best shapes found; from a machine-learned potential, ±0.7 kcal/mol)

C#C/C=C\C=C\c1ccc(C#N)cc1 < C#CCC#CCc1ccc(C#N)cc1 < C#CCC1=CC1c1ccc(C#N)cc1
0.0, 23.9, 38.1

C[C@]1(F)N=CC=C(O)[C@H]1N < C[C@@]1(O)C=CN=C(F)[C@@H]1N < CC1(O)CC=NC(F)=C1N < N[C@@H]1[C@]2(O)CC=N[C@@]1(F)C2 < C[C@]12CC=N[C@](F)(O1)[C@@H]2N < C[C@@]12O[C@@H]1C=N[C@@H](F)[C@@H]2N < C\C(O)=C/C=N\C(F)=C\N < C[C@@]1(O)C=CN2[C@H](F)[C@]21N
0.0, 5.4, 6.5, 12.5, 13.9, 22.2, 23.6, 28.1